Calculated reaction energies (gas phase, electronic energies; reactants and products apart; closed-shell steps only; from a machine-learned potential)

Reactions of CC1ON1C(=O)F
1. C/C(O)=N/C(=O)F; reaction energy -2.92 ± 0.02 eV
2. CC(=O)NC(=O)F; reaction energy -3.29 ± 0.02 eV
3. C=CN(O)C(=O)F; reaction energy -0.50 ± 0.02 eV
Reactions of OC#CC#CC1=C(O)[SiH2]1
1. O=C1[SiH2]C1=C=CC#CO; reaction energy 0.47 ± 0.03 eV  ([1,5] hydrogen shift)
2. O=C1[SiH2]C1C#CC#CO; reaction energy 0.34 ± 0.03 eV
Reactions of CC(O)(CO)C1(C)CC1
1. C=C(CO)C1(C)CC1.O; reaction energy 0.76 ± 0.02 eV  (loss of water)
2. CCC(C)(CO)C(C)=O; reaction energy -0.76 ± 0.02 eV
3. C.CC1(C(=O)CO)CC1; reaction energy 0.20 ± 0.02 eV  (loss of methane)
Reactions of O=C1CCN2[C@@H](O)[C@H]12
1. [O-]C1=C/[N+](=C\O)CC1; reaction energy 0.17 ± 0.02 eV  (ring opening)
2. O=CC1NCCC1=O; reaction energy -0.72 ± 0.02 eV
3. O=CN1C=C(O)CC1; reaction energy -0.80 ± 0.02 eV
4. OC1=CCN2[C@@H](O)[C@H]12; reaction energy 0.48 ± 0.02 eV  ([1,3] hydrogen shift)
5. OC1=C2C(O)N2CC1; reaction energy 1.75 ± 0.02 eV  ([1,3] hydrogen shift)
6. O=C=CCN1CC1O; reaction energy 1.03 ± 0.02 eV
Reactions of N#CC(=O)C=O.N/N=C/C(N)=O
1. N#CC(O)(C=O)OC(=N)/C=N/N; reaction energy -0.02 ± 0.04 eV  (addition)
2. N#CC(=O)C(O)NC(=O)/C=N/N; reaction energy -0.82 ± 0.04 eV  (addition)
3. N#CC(=C=O)OC(NN)C(N)=O; reaction energy -0.01 ± 0.04 eV  (addition)
4. N=C(/C=N/N)OC(=N)C(=O)C=O; reaction energy 0.22 ± 0.04 eV  (addition)
Reactions of CC1(C)CCC(Cl)N1N
1. CC1(C)CC=CN1N.Cl; reaction energy 0.99 ± 0.03 eV  (loss of hydrogen chloride)
2. CC1(C)CC[C-](Cl)N1[NH3+]; reaction energy 3.19 ± 0.03 eV  ([1,3] hydrogen shift)
3. CC1(C)CC[C-](Cl)[NH+]1N; reaction energy 2.46 ± 0.03 eV  ([1,2] hydrogen shift)
4. CC(C)CCC(Cl)N=N; reaction energy 0.73 ± 0.03 eV